Loss of ethane, calculated (gas phase, electronic energies; products apart; closed-shell steps only)

(barrier, reaction energy; eV)
CCC(C)([SiH3])CS>>C=C([SiH3])CS.CC  3.82 ± 0.09  +0.90 ± 0.02
CC[C@]1(OC)N[C@@H](Cl)C=C1C>>CC.COc1[nH]c(Cl)cc1C  3.39 ± 0.03  +0.66 ± 0.03
CCC(=N)/C(=C\F)OC>>CC.CO/C(C#N)=C/F  4.45 ± 0.03  +0.42 ± 0.03
CCC(C)(O)N=O>>CC.CC(=O)N=O  4.09 ± 0.02  +0.87 ± 0.09
C=C(CC)/C(Cl)=C(\O)CC>>C=C(CC)C(Cl)=C=O.CC  4.07 ± 0.03  +1.02 ± 0.03
CC[C@]1(N)CC[C@H](C)CN1>>CC.CC1CCC(=N)NC1  3.91 ± 0.03  +0.37 ± 0.03